Calculated reaction energies (gas phase, electronic energies; reactants and products apart; ±0.8 kcal/mol)

BrCCC1=[CH:1][S:2]1.OCO[CH:3]1[NH:4][O:5]1 → BrCCC([CH:1]=[NH:4])=[S:2].OCO[CH:3]=[O:5] (exchange): broken C1–S2, C3–N4, N4–O5; formed C1–N4; ΔE -96.1 kcal/mol

BrCCC1=CS1.N1OC1[O:3][CH2:2][OH:1] → BrCCC1=CS1.N1OC1[OH:3].[O:1]=[CH2:2] (loss of formaldehyde): broken O1–H4, C2–O3; formed O3–H4; ΔE 16.2 kcal/mol